Computed reactions, easiest found (gas phase, electronic energies; reactants and products apart; closed-shell steps only)

**C[C@H]1N(CF)C[C@@]1(C)O**

| product | reaction energy (kJ/mol) | barrier (kJ/mol) |
|---|---|---|
| C/C=C(/C)O.C=NCF | 70 ± 3 | 279 ± 9 |
| C=NC[C@@](C)(O)[C@@H](C)F | -22 ± 3 | 309 ± 3 |
| C=N[C@H](C)[C@](C)(O)CF | -19 ± 3 | 325 ± 3 |
| CCN(CF)CC(C)=O | -37 ± 3 | 350 ± 3 |
| C.CC1C(=O)CN1CF | 46 ± 3 | 407 ± 3 |

---

**CC1(F)CCOC1**

| product | reaction energy (kJ/mol) | barrier (kJ/mol) |
|---|---|---|
| C=C1CCOC1.F | 77 ± 2 | 244 ± 2 |
| CC1=CCOC1.F | 64 ± 2 | 248 ± 2 |
| CC1=COCC1.F | 54 ± 2 | 253 ± 2 |
| C=CC(C)(F)CO | 37 ± 2 | 341 ± 2 |
| C[C@H]1COC[C@H]1F | 14 ± 2 | 349 ± 2 |
| C=C(CF)CCO | 59 ± 2 | 389 ± 2 |

---

**C=CC[C@H]1CON[C@@H](C)C1**

| product | reaction energy (kJ/mol) | barrier (kJ/mol) |
|---|---|---|
| C=CC.CC1C=CCON1 | 106 ± 3 | 281 ± 3 |
| C=CCC(=C)CC(C)NO | 45 ± 3 | 356 ± 3 |
| C=CCC(C)CO/N=C/C | 26 ± 3 | 446 ± 3 |

---

**N#CCN=C=O.S=C1NCCS1**

| product | reaction energy (kJ/mol) | barrier (kJ/mol) |
|---|---|---|
| N#CCN=C=O.SC1=NCCS1 | 39 ± 4 | 184 ± 4 |
| N=C(CN=C=O)N1CCSC1=S | -57 ± 4 | 243 ± 4 |

---

**FC(=C=S)OC1CNO1**

| product | reaction energy (kJ/mol) | barrier (kJ/mol) |
|---|---|---|
| C1=CON1.O=C(F)C=S | -39 ± 3 | 148 ± 3 |
| F[C@]12NC[C@H](OC1=S)O2 | -376 ± 3 | 159 ± 9 |
| C=N.O=COC(F)=C=S | -159 ± 3 | 159 ± 9 |
| FC#CS.O=C1CNO1 | 33 ± 3 | 204 ± 3 |
| FC(=C=S)O[C-]1C[NH2+]O1 | 267 ± 3 | 337 ± 3 |

---

**C=C/C(C)=C/Cl.CN1CC1=C=N**

| product | reaction energy (kJ/mol) | barrier (kJ/mol) |
|---|---|---|
| C/C(=C\Cl)[C@H]1CC(=N)[C@]12CN2C | -179 ± 4 | 87 ± 4 |
| CC1=CCC(=N)[C@]2(CN2C)[C@H]1Cl | -275 ± 4 | 110 ± 4 |
| C/C=C(/C)[C@H](Cl)[C@H]1C(=C=N)N1C | -103 ± 4 | 224 ± 4 |
| C/C(=C/CCN1CC1=C=N)CCl | -98 ± 4 | 226 ± 9 |